Isomers, calculated energies in kJ/mol (gas phase, electronic energies; best shapes found; from a machine-learned potential, ±3 kJ/mol)

| isomer | energy |
|---|---|
| C/C(Cl)=C/C(C)SN=O | 0 |
| C/C(Cl)=C\C(C)SN=O | 3 |
| C/C(=C\C(C)Cl)ON=S | 49 |
| C/C=C/C(C)(Cl)ON=S | 52 |